Calculated reaction energies (electronic energies, gas phase; reactants and products apart; closed-shell steps only; machine-learned potential, ±0.6 kcal/mol)

reaction, reaction energy (kcal/mol)
C#CN1CS1.CNCC(=O)O>>C=C(OC(=O)CNC)N1CS1,-34
NC(S)/N=C/OC=S>>NC(S)N(C=O)C=S,-24
NC(S)/N=C/OC=S>>[NH3+]C([S-])/N=C/OC=S,16
NC(S)/N=C/OC=S>>N=C/N=C/OC=S.S,13
COC(=O)COC(C)=O>>COC1(C)OCC(=O)O1,10
COC(=O)COC(C)=O>>COC1=COC(C)(O)O1,38
COC(=O)COC(C)=O>>C=C1OCC(O)(OC)O1,34
COC(=O)COC(C)=O>>CO/C(O)=C\OC(C)=O,32
COC(=O)COC(C)=O>>C=C=O.COC(=O)CO,38
COC(=O)COC(C)=O>>C=C(O)OCC(=O)OC,28
COC(=O)COC(C)=O>>CC(=O)OC=C=O.CO,49
COC(=O)COC(C)=O>>C=O.CC(=O)OCC=O,36
COC(=O)COC(C)=O>>COC1(O)COC(=O)C1,12
COC(=O)COC(C)=O>>CO.O=C1COC(=O)C1,25
COC(=O)COC(C)=O>>COC(=O)C=O.C[C]O,87
COC(=O)COC(C)=O>>C=O.CC(=O)OC[C]O,86
C[C@]12C[C@H](F)C[C@H]1OC[C@@H]2S>>C[C@]12C=CC[C@H]1OC[C@@H]2S.F,13
C[C@]12C[C@H](F)C[C@H]1OC[C@@H]2S>>C[C@]12CC=C[C@H]1OC[C@@H]2S.F,14
C[C@]12C[C@H](F)C[C@H]1OC[C@@H]2S>>C[C@@]1([C@@H](S)CO)C=C[C@@H](F)C1,11
C[C@]12C[C@H](F)C[C@H]1OC[C@@H]2S>>C[C@@H]1C[C@H](F)C[C@H]1OCC=S,21
C[C@]12C[C@H](F)C[C@H]1OC[C@@H]2S>>C=C(S)[C@@]1(C)C[C@H](F)C[C@H]1O,9
CCN(C#N)C(C)/C=C(\C)S>>C/C=C\C(C)(S)N=C=NCC,12
CCN(C#N)C(C)/C=C(\C)S>>C=C/C=C(\C)S.CCN=C=N,22
CCN(C#N)C(C)/C=C(\C)S>>CCN(C#N)C(C)CC(C)=S,-3
CCN(C#N)C(C)/C=C(\C)S>>C/C(S)=C\C(C)N=C=N.C=C,27
CCN(C#N)C(C)/C=C(\C)S>>C/C=C/C(C)=S.CCNC#N,12
CCN(C#N)C(C)/C=C(\C)S>>C.C=C(S)/C=C/N(C#N)CC,17
CCN(C#N)C(C)/C=C(\C)S>>CC[C@H]1[C@@H](C)N=C=N[C@@]1(C)S,22
CCN(C#N)C(C)/C=C(\C)S>>C/C=C\C(C)=S.CCN=C=N,21
NCSC1CO1.OC=C=C1CN1>>O/C=C/[C@]1(NCS[C@H]2CO2)CN1,-43
O/N=C\CPO.OC1=CCC=C1>>O=N[C@H](CPO)[C@]1(O)C=CCC1,-2
O/N=C\CPO.OC1=CCC=C1>>O=N[C@H](CPO)[C@@H]1CCC=C1O,-4
ClC1N=CCO1.Cn1[nH]occ(C=O)o1>>COC(Cl)/N=C\n1occ(C=O)on1C,8
C/C(=C\Cl)CF.O=C1CC(S)O1>>C[C@](CF)(CCl)S[C@@H]1CC(=O)O1,-21
C/C(=C\Cl)CF.O=C1CC(S)O1>>C[C@]1(CF)O[C@H](S)CC(=O)[C@@H]1Cl,-22
CSC1(CCCl)CCC1>>C=CC1(SC)CCC1.Cl,18
CSC1(CCCl)CCC1>>C=C.C=C(CCCl)SC,21
CSC1(CCCl)CCC1>>CS.ClCCC1=CCC1,27
CSC1(CCCl)CCC1>>C=CC(C)(CCCl)SC,-3
C#CN(CC(C)S)N=C>>C#N.C=C=NCC(C)S,-27
C#CN(CC(C)S)N=C>>C=NN1[C]CSC(C)C1,-6
C#CN(CC(C)S)N=C>>C#CN(/C=C\C)N=C.S,21
C#CN(CC(C)S)N=C>>C#CN(C)N=C.CC=S,25
CC1CNCC1=C=O>>O=C[C@]12CNC[C@H]1C2,1
CC1CNCC1=C=O>>C=C1C(=O)NCC1C,-28
CC1CNCC1=C=O>>C=CCNCC#CO,48
CC1CNCC1=C=O>>CC1C=CNC1.[C-]#[O+],-4
CC1CNCC1=C=O>>CC1=C([C-]=O)C[NH2+]C1,67
CC1CNCC1=C=O>>CC(=O)C1=CCNC1,-9
CC1CNCC1=C=O>>C=NCC(=C=O)CC,13